Calculated reactions (gas phase, no zero-point energy; relative to separate molecules; closed-shell steps only)

reaction, barrier (eV)
CBC.CP(C)[SiH2]Cl -> CBCl.C[SiH2]P(C)C | 1.69 ± 0.02
CBC.CP(C)[SiH2]Cl -> CBC[SiH](Cl)P(C)C.[H][H] | 2.99 ± 0.03
CC#C[SiH2]Cl.CCO -> CC#C[SiH](Cl)OCC.[H][H] | 1.42 ± 0.02
CC#C[SiH2]Cl.CCO -> C#CC.CCO[SiH2]Cl | 1.55 ± 0.02
CC#C[SiH2]Cl.CCO -> CCO/C(C)=C/[SiH2]Cl | 2.05 ± 0.02
CC#C[SiH2]Cl.CCO -> CC#C[SiH](Cl)CCO.[H][H] | 3.26 ± 0.02
CCO.O=C[SiH2]Cl -> CCOC(O)[SiH2]Cl | 1.39 ± 0.02
CCO.O=C[SiH2]Cl -> C=O.CC[OH+][SiH-]Cl | 2.00 ± 0.02
CCO.O=C[SiH2]Cl -> CCOC(=O)[SiH2]Cl.[H][H] | 2.50 ± 0.02
CCO.O=C(O)C[SiH2]Cl -> CCOC(=O)C[SiH2]Cl.O | 1.81 ± 0.03
CCO.O=C(O)C[SiH2]Cl -> CC.O=C(O)C[SiH](O)Cl | 2.62 ± 0.03
CCO.O=C(O)C[SiH2]Cl -> O=C(O)C[SiH](Cl)CCO.[H][H] | 3.14 ± 0.03
CCO.[SiH3][SiH2]Cl -> CCO[SiH]([SiH3])Cl.[H][H] | 1.39 ± 0.02
CCO.[SiH3][SiH2]Cl -> CCO[SiH2][SiH2]Cl.[H][H] | 1.61 ± 0.02
CCO.[SiH3][SiH2]Cl -> CC=O.[H][H].[SiH3][SiH2]Cl | 2.78 ± 0.02
CCO.NC[SiH2]Cl -> CCO[SiH2]CN.Cl | 0.67 ± 0.02
CCO.NC[SiH2]Cl -> CCO[SiH](Cl)CN.[H][H] | 1.26 ± 0.02
CCO.NC[SiH2]Cl -> NC[SiH](Cl)CCO.[H][H] | 3.08 ± 0.02
CCO.ClC[SiH2]Cl -> CCO[SiH](Cl)CCl.[H][H] | 1.22 ± 0.02
CCO.ClC[SiH2]Cl -> CCO[SiH2]Cl.CCl | 1.65 ± 0.02
CCO.ClC[SiH2]Cl -> CC.O[SiH](Cl)CCl | 2.63 ± 0.02
CCO.FC[SiH2]Cl -> CCO[SiH](Cl)CF.[H][H] | 1.10 ± 0.02
CCO.Cl[SiH2]c1ccc(Cl)cc1 -> CCO[SiH](Cl)c1ccc(Cl)cc1.[H][H] | 1.27 ± 0.04
CCO.Cl[SiH2]c1ccc(Cl)cc1 -> CCOC1CC([SiH2]Cl)=CC=C1Cl | 2.91 ± 0.04
CCO.Cl[SiH2]c1ccc(Cl)cc1 -> C[C@H](O)[C@@]1(Cl)C=C[C@H]([SiH2]Cl)C=C1 | 3.05 ± 0.04
CCO.Cl[SiH2]c1ccc(Cl)cc1 -> CCO[C@H]1C=C([SiH2]Cl)C=C[C@@H]1Cl | 3.07 ± 0.04
CCO.Cl[SiH2]c1ccc(Cl)cc1 -> C[C@H](O)[C@H]1C=C([SiH2]Cl)CC=C1Cl | 3.13 ± 0.09
CCO.Cl[SiH2]c1ccc(Cl)cc1 -> C[C@H](O)[C@@]1([SiH2]Cl)C=C[C@H](Cl)C=C1 | 3.24 ± 0.09
CCO.Cl[SiH2]Cc1ccccc1 -> CC.O[SiH](Cl)Cc1ccccc1 | 2.88 ± 0.04
CCO.F[SiH2]Cl -> CCO[SiH](F)Cl.[H][H] | 1.22 ± 0.02
CCO.F[SiH2]Cl -> CC.O[SiH](F)Cl | 2.56 ± 0.02
CCO.F[SiH2]Cl -> OCC[SiH](F)Cl.[H][H] | 3.21 ± 0.02
CCO.Cl[SiH2]c1ccncc1 -> CCO[SiH](Cl)c1ccncc1.[H][H] | 1.28 ± 0.03
CCO.Cl[SiH2]c1ccncc1 -> CC.O[SiH](Cl)c1ccncc1 | 2.52 ± 0.03